Computed reactions and their energies (electronic energies, gas phase; relative to separate molecules; machine-learned potential, ±2 kJ/mol)

Reactions of C=CO.COCOCC(=O)OC
1. COCO/C=C(\OC)OC(C)O; ΔE = 52 kJ/mol
2. COCOCC(=O)OCC(C)O; ΔE = -108 kJ/mol